Loss of water: 15 computed examples (gas phase, no zero-point energy; closed-shell steps only)

barrier in kJ/mol
CC(=O)/C=C(/O)CO>>CC(=O)C=C=CO.O  385 ± 2
C/C=C(/N)C(O)[SiH2]CC>>C/C=C(N)\C=[SiH]/CC.O  302 ± 3
NC(O)=C=C(O)F>>NC(=O)C#CF.O  123 ± 2
O=CC(O)NCO>>C=NC(O)C=O.O  248 ± 2
NC/C(O)=C/C(=O)CCF>>NCC#CC(=O)CCF.O  483 ± 3
CC(C)(C)CC(=O)/C=C(/O)S>>CC(C)(C)CC(=O)C=C=S.O  203 ± 3
C=N[C@@H](C)[C@](N)(O)F>>C=NC(C)C(=N)F.O  271 ± 2
C=C(O)C(Br)CC>>C=C=C(Br)CC.O  342 ± 2
CC1(C(N)(O)O)CC1>>CC1(C(N)=O)CC1.O  156 ± 2
CC[C@@](Br)([C@H](C)O)N(O)CS>>CC[C@](Br)(/N=C/S)[C@H](C)O.O  253 ± 4
C/C(=N\CO)OC[SiH2]C(C)F>>C=NC(=C)OC[SiH2]C(C)F.O  284 ± 3
N#CCC(O)(Br)CN>>N#C/C=C(/Br)CN.O  301 ± 2
C=C(O)C(Br)CC>>C#CC(Br)CC.O  340 ± 2
C[C@@H]1N[C@]1(O)C[SiH3]>>CC1N=C1C[SiH3].O  264 ± 2
C=CC(O)CNO>>C=CC(O)C=N.O  262 ± 2